Isomers by computed energy, kJ/mol (gas phase, electronic energies; best shapes found; from a machine-learned potential, ±3 kJ/mol)

CCC/C(C)=C(/C)C(N)=O  0
CCC/C(C)=C(\C)C(=N)O  42
C=C(CCC)/C(C)=C(\N)O  92
C=C(CCC)/C(C)=C(\[NH3+])[O-]  175